Easiest reactions found, calculated (gas phase, electronic energies; relative to separate molecules; from a machine-learned potential, ±1.8 kJ/mol)

C=CC#CC.F

| product | reaction energy (kJ/mol) | barrier (kJ/mol) |
|---|---|---|
| C=C/C=C(\C)F | -111 | 202 |
| CC#CC(C)F | -48 | 204 |
| CC#CCCF | -47 | 214 |
| CC=C=CCF | -34 | 237 |
| CC=C=C(C)F | -39 | 239 |